Isomers by computed energy, kcal/mol (gas phase, electronic energies; best shapes found; from a machine-learned potential, ±0.8 kcal/mol)

C=C[C@@H]1C(=O)NC(=O)[C@H]1COC  0.0
C=C[C@@H]1C(=O)N=C(O)[C@H]1COC  16.2
C=C[C@@H]1C(O)=NC(=O)[C@H]1COC  16.5
C=CCC(COC)C(=O)N=C=O  19.1

C=C(C)C=C=C=NC  0.0
CN=C=C1C=C(C)C1  0.1
C=NC#CCC(=C)C  3.1

CN(C)[C@@H]1C(=O)NC(=O)[C@H]1Cl  0.0
CN1CC(=O)[C@@H](Cl)[C@H]1C(N)=O  5.2
CN(C)[C@@H]1C(=O)N=C(O)[C@H]1Cl  15.8
CN(C)[C@@H]1C(O)=NC(=O)[C@H]1Cl  16.1
CN(C)C1=C(O)NC(=O)C1Cl  19.2
C[NH+](C)[C@@H]1C(=O)N=C([O-])[C@H]1Cl  23.9
CN(C)C(=C=O)C(Cl)C(N)=O  30.8

CS[C@@H]1C(=O)NC(=O)[C@@H]1CCO  0.0
CS[C@@H]1C(=O)N=C(O)[C@@H]1CCO  17.0
CS[C@@H]1C(O)=NC(=O)[C@@H]1CCO  17.5
CSC(CCCO)C(=O)N=C=O  19.6
CS[C@@H]1C(=O)N[C@@]2(O)OCC[C@H]12  22.4